CCC1C=CCC1 with 6 partners: lowest calculated barriers found (electronic energies, gas phase; relative to separate molecules; ±0.6 kcal/mol)

| partner | products | barrier (kcal/mol) | reaction energy (kcal/mol) |
|---|---|---|---|
| dimethylborane | CC[C@H]1CC[C@H](B(C)C)C1 | 3 | -30 |
| formonitrile oxide | CC[C@H]1CC[C@H]2C=NO[C@@H]12 | 11 | -49 |
| acetic acid | CC[C@H]1CC[C@H](OC(C)=O)C1 | 33 | -16 |
| hydrogen cyanide | CC[C@H]1CC=C[C@@H]1C=N | 37 | -10 |
| hydrogen fluoride | CC[C@H]1CC[C@@H](F)C1 | 43 | -14 |
| ethanol | CCO[C@H]1CCC[C@H]1CC | 51 | -16 |